Easiest reactions found, calculated (electronic energies, gas phase; closed-shell steps only)

Reactions of C=C(CO)NC#CC1CO1
* OCC1=[NH+][C-]=C(C2CO2)C1, ΔE +9.7 ± 0.7 kcal/mol, barrier 40.0 ± 0.7 kcal/mol
* C=C(CO)N=C=C=CCO, ΔE -9.8 ± 0.7 kcal/mol, barrier 54.8 ± 0.7 kcal/mol
* C=C(CO)NC=C=CC=O, ΔE -29.0 ± 0.7 kcal/mol, barrier 66.1 ± 0.7 kcal/mol
* C=C(CO)NC#CCC=O, ΔE -22.0 ± 0.7 kcal/mol, barrier 67.7 ± 2.1 kcal/mol
Reactions of C[C@H]1CO[C@H](N)N(C)C1
* CNCC(C)COC=N, ΔE +10.7 ± 0.6 kcal/mol, barrier 57.7 ± 0.6 kcal/mol
* CC(CO)CN(C)C=N, ΔE +4.5 ± 0.7 kcal/mol, barrier 60.6 ± 0.6 kcal/mol
* C=C(C)CN(C)C(N)O, ΔE +11.2 ± 0.6 kcal/mol, barrier 84.5 ± 0.6 kcal/mol